Loss of hydrogen bromide: 6 computed examples (gas phase, no zero-point energy; products apart; closed-shell steps only)

(reaction energy, barrier; kcal/mol)
CCC(Br)C(=O)Cl | Br.C/C=C\C(=O)Cl | 16.7 ± 0.5 | 60.7 ± 0.5
CCC(Br)C#CCl | Br.C/C=C/C#CCl | 15.8 ± 0.5 | 51.3 ± 0.5
OC(Br)CCS | Br.O/C=C/CS | 21.2 ± 0.5 | 40.3 ± 0.4
N/N=C\Br | Br.[CH]N=N | 48.9 ± 0.3 | 43.9 ± 0.3
C[C@H](O)[C@@](C)(Cl)Br | Br.C/C(O)=C(\C)Cl | 13.3 ± 0.6 | 51.9 ± 0.5
C=C1CC(O)(Br)C(F)=C1C | Br.C=C1CC(=O)C(F)=C1C | 5.9 ± 0.7 | 22.0 ± 0.7